Computed reactions, easiest found (gas phase, electronic energies; products in contact)

{"reactant": "CNc1ccc[nH]1", "reactions_kcal_mol": [{"product": "CNC1=NCC=C1", "barrier": 45.5, "reaction_energy": 3.1, "error": 0.5, "type": "[1,5] hydrogen shift"}, {"product": "C[NH2+]c1ccc[n-]1", "barrier": 49.9, "reaction_energy": 31.2, "error": 0.5, "type": "[1,3] hydrogen shift"}, {"product": "CNC1C=CC=N1", "barrier": 50.6, "reaction_energy": 16.2, "error": 0.5, "type": "[1,5] hydrogen shift"}, {"product": "C[N-]C1=CC=C[NH2+]1", "barrier": 75.6, "reaction_energy": 47.3, "error": 0.5, "type": "[1,3] hydrogen shift"}, {"product": "C/N=C1/CC=CN1", "barrier": 76.0, "reaction_energy": 7.5, "error": 0.5, "type": "[1,3] hydrogen shift"}, {"product": "C1=CC2(CN2)NC1", "barrier": 89.0, "reaction_energy": 31.2, "error": 0.5}, {"product": "C/N=C1\\C=CCN1", "barrier": 90.8, "reaction_energy": 8.1, "error": 0.5, "type": "[1,5] hydrogen shift"}]}

---

{"reactant": "N[C@@]1(Br)CSC[C@H](N=O)O1", "reactions_kcal_mol": [{"product": "[Br-].[NH2+]=C1CSCC(N=O)O1", "barrier": 15.9, "reaction_energy": 3.6, "error": 0.8, "type": "dissociation"}, {"product": "N=C(Br)CSCC(O)N=O", "barrier": 50.0, "reaction_energy": 4.8, "error": 0.7}, {"product": "N/C(Br)=C\\SCC(O)N=O", "barrier": 58.7, "reaction_energy": 7.0, "error": 0.7}, {"product": "[NH2+]=C(Br)CSC/C(O)=N\\[O-]", "barrier": 80.0, "reaction_energy": 47.4, "error": 0.7}, {"product": "C/C(N=O)=[O+]\\C(N)(Br)C[S-]", "barrier": 86.9, "reaction_energy": 41.2, "error": 2.1}]}